[R]C1CC=CC(=O)C1 (retro-[4+2] cycloaddition): computed barriers for 16 substituents R (gas phase, electronic energies; products apart; closed-shell steps only; lowest routes found)

R = cyclopropyl: O=C1C=CCC(C2CC2)C1 → C=CC1CC1.C=CC=C=O

R,barrier / kcal/mol,reaction energy / kcal/mol
trifluoromethyl,76.7 ± 0.8,54.0 ± 0.8
methoxy,71.1 ± 0.4,48.2 ± 0.4
oxiranyl,74.6 ± 0.4,51.5 ± 0.4
dimethylphosphino,73.5 ± 0.7,51.1 ± 0.7
acetoxy,76.2 ± 0.5,52.9 ± 0.4
formyl,68.2 ± 0.4,48.7 ± 0.4
trimethylsilyl,72.0 ± 0.8,50.0 ± 0.8
methoxymethyl,74.6 ± 0.4,53.2 ± 0.4
cyano,72.1 ± 0.6,50.2 ± 0.6
bromo,77.8 ± 0.6,54.2 ± 0.6
cyclopropyl,75.2 ± 0.4,51.1 ± 0.4
fluoromethyl,76.2 ± 0.7,52.7 ± 0.6
methyl,75.4 ± 0.3,51.6 ± 0.3
ethynyl,72.0 ± 0.4,49.5 ± 0.4
2-hydroxyethyl,77.2 ± 0.4,50.4 ± 0.4
2-furyl,71.6 ± 0.5,48.4 ± 0.5